Calculated reactions, lowest barriers found (electronic energies, gas phase; products apart; closed-shell steps only)

Reactions of C#CCCC(N=O)c1cccs1

| product | barrier (kcal/mol) | reaction energy (kcal/mol) |
|---|---|---|
| C#CCC/C(=[NH+]/[O-])c1cccs1 | 44.2 ± 0.8 | -13.5 ± 0.8 |
| O=N[C@H]1CC=C=C[C@@H]2C=CS[C@H]21 | 60.7 ± 0.9 | +18.4 ± 0.8 |
| C#CCC/C(=N/O)c1cccs1 | 67.2 ± 0.8 | -19.0 ± 0.8 |
| O=N[C@H]1CC=C=C[C@]12CC=CS2 | 70.0 ± 0.8 | +28.0 ± 0.8 |

* * *

Reactions of CC(N=O)Oc1ccccc1

| product | barrier (kcal/mol) | reaction energy (kcal/mol) |
|---|---|---|
| C/C=N/OC1C=CC=CC1=O | 43.9 ± 2.1 | +7.4 ± 0.8 |
| C[C@H]1OC2=C[C@@H]3C=C[C@H]2N1O3 | 54.5 ± 0.8 | +50.3 ± 0.8 |
| C=CN=O.O=C1C=CC=CC1 | 59.5 ± 0.8 | +35.2 ± 0.8 |
| CC1=NOC2(C=CC=CC2)O1 | 61.4 ± 0.8 | -5.9 ± 0.8 |
| CC(N=O)OC1=CC=C=CC1 | 111.1 ± 0.8 | +75.5 ± 0.8 |

* * *

Reactions of CP(C)C(CCCl)N=O

| product | barrier (kcal/mol) | reaction energy (kcal/mol) |
|---|---|---|
| C=PC.O/N=C/CCCl | 33.9 ± 0.6 | +16.9 ± 0.6 |
| CP(C)O/N=C/CCCl | 40.4 ± 0.6 | -21.0 ± 0.6 |
| C=CCl.CP(C)/C=N/O | 49.4 ± 2.1 | +13.5 ± 0.6 |
| CP1C(CCCl)[N+]1(C)[O-] | 54.7 ± 0.6 | +15.1 ± 0.6 |
| CP(C)/C(CCCl)=N\O | 58.2 ± 0.6 | -13.7 ± 0.6 |
| C=CC(N=O)P(C)C.Cl | 62.5 ± 0.7 | +19.6 ± 0.7 |

* * *

Reactions of CC(=O)OC(CC(F)(F)F)N=O

| product | barrier (kcal/mol) | reaction energy (kcal/mol) |
|---|---|---|
| CC1(O)ON=C(CC(F)(F)F)O1 | 39.8 ± 0.8 | -18.2 ± 0.8 |
| CC(=O)O.O=N/C=C/C(F)(F)F | 53.5 ± 0.8 | +18.5 ± 0.8 |
| CC(=O)N=O.O=CCC(F)(F)F | 56.5 ± 0.8 | +31.6 ± 2.2 |
| CC(=O)OC(C=C(F)F)N=O.F | 75.4 ± 0.8 | +32.0 ± 0.8 |
| C=C(O)OC(CC(F)(F)F)N=O | 78.3 ± 0.8 | +30.2 ± 0.8 |

* * *

Reactions of O=NCCCCl

| product | barrier (kcal/mol) | reaction energy (kcal/mol) |
|---|---|---|
| [O-]/[NH+]=C/CCCl | 50.6 ± 0.4 | -3.1 ± 0.4 |
| C=CCN=O.Cl | 62.0 ± 0.5 | +19.6 ± 0.4 |

* * *

Reactions of C=C(C)C(CN)N=O

| product | barrier (kcal/mol) | reaction energy (kcal/mol) |
|---|---|---|
| C=C(C)/C=N/O.C=N | 27.2 ± 0.6 | +3.6 ± 0.6 |
| C=C(C)/C(CN)=[NH+]\[O-] | 47.6 ± 0.6 | -10.0 ± 0.6 |
| CC1CON=C1CN | 55.1 ± 0.6 | -27.4 ± 0.6 |

* * *

Reactions of CSCC(N=O)P(C)C

| product | barrier (kcal/mol) | reaction energy (kcal/mol) |
|---|---|---|
| C=PC.CSC/C=N/O | 30.5 ± 0.7 | +15.2 ± 0.6 |
| C/[S+]=C/C(N[O-])P(C)C | 45.1 ± 0.7 | +30.4 ± 2.1 |
| C/[S+]=C\C(N[O-])P(C)C | 47.7 ± 0.6 | +24.0 ± 0.6 |
| C=C(N=O)P(C)C.CS | 56.6 ± 0.6 | +24.6 ± 0.7 |
| CSC/C(=N/O)P(C)C | 60.7 ± 0.6 | -16.7 ± 0.6 |
| CSCC(C)P(C)N=O | 73.9 ± 2.2 | +0.1 ± 2.1 |

* * *

Reactions of COc1ccc(CCN=O)cc1

| product | barrier (kcal/mol) | reaction energy (kcal/mol) |
|---|---|---|
| COC1=C[C@H]2ON=CC[C@@H]2C=C1 | 67.5 ± 0.9 | +7.7 ± 0.9 |
| C=O.O=NCCc1ccccc1 | 109.7 ± 0.9 | +12.6 ± 0.8 |

* * *

Reactions of CC(N=O)c1ccc(C(F)(F)F)cc1

| product | barrier (kcal/mol) | reaction energy (kcal/mol) |
|---|---|---|
| CC1=NO[C@H]2C=C(C(F)(F)F)C=C[C@@H]12 | 62.7 ± 1.0 | +3.9 ± 1.0 |
| C/C(=N\O)c1ccc(C(F)(F)F)cc1 | 65.4 ± 1.0 | -19.6 ± 1.0 |
| C/C(=N/O)c1ccc(C(F)(F)F)cc1 | 86.6 ± 1.2 | -17.1 ± 1.0 |
| C/C(N=O)=C1\C=CC(C(F)(F)F)=CC1 | 87.3 ± 1.0 | +22.9 ± 2.2 |

* * *

Reactions of N#CC(COc1ccccc1)N=O

| product | barrier (kcal/mol) | reaction energy (kcal/mol) |
|---|---|---|
| N#C/C(COc1ccccc1)=N/O | 40.7 ± 0.9 | -15.2 ± 0.9 |
| c1ccc(OCc2cnon2)cc1 | 70.6 ± 2.2 | -11.3 ± 0.9 |

* * *

Reactions of CC(=O)CCCN=O

| product | barrier (kcal/mol) | reaction energy (kcal/mol) |
|---|---|---|
| CC1(O)CCC=NO1 | 30.6 ± 0.6 | -20.1 ± 0.6 |
| CC(=O)CC/C=N/O | 60.1 ± 0.6 | -16.2 ± 0.6 |
| C=C(O)CCCN=O | 70.3 ± 0.6 | +11.8 ± 0.6 |
| C/C(O)=C/CCN=O | 72.1 ± 0.6 | +11.3 ± 0.6 |

* * *

Reactions of NC(CC(=O)O)N=O

| product | barrier (kcal/mol) | reaction energy (kcal/mol) |
|---|---|---|
| NC(/C=C(\[O-])O)[NH+]=O | 43.5 ± 0.6 | +26.5 ± 0.6 |
| NC1=NOC(O)(O)C1 | 45.6 ± 0.6 | -14.0 ± 0.6 |
| N=CCC(=O)O.N=O | 51.2 ± 2.1 | +26.1 ± 2.1 |
| C=C(O)O.N=CN=O | 54.9 ± 0.7 | +50.8 ± 2.1 |
| N/C(CC(=O)O)=N/O | 64.5 ± 0.6 | -21.2 ± 0.6 |
| NC(C=C(O)O)N=O | 73.3 ± 0.6 | +25.9 ± 0.6 |
| CC(N)N=O.O=C=O | 84.3 ± 0.6 | -6.5 ± 0.6 |